Computed reactant, transition state and product (gas phase, electronic energies; ±0.8 kcal/mol)

CC(C)/C(=C/C#N)CN → CC(C)C(C=N)CC#N

Reactant (Å):
C -0.98 0.50 -1.95
C -0.38 1.01 -0.64
C 1.04 1.54 -0.86
C -0.41 -0.08 0.40
C -1.24 -0.00 1.45
C -1.30 -1.02 2.45
N -1.33 -1.84 3.27
C 0.52 -1.26 0.26
N 1.74 -1.02 1.05
H -2.00 0.15 -1.80
H -0.39 -0.31 -2.37
H -0.99 1.31 -2.68
H -1.00 1.82 -0.27
H 1.48 1.90 0.06
H 1.69 0.77 -1.26
H 1.01 2.36 -1.58
H -1.89 0.85 1.59
H -0.01 -2.17 0.55
H 0.82 -1.37 -0.78
H 2.40 -1.77 0.90
H 1.51 -1.03 2.03

Transition state (Å), 51.9 kcal/mol above it:
C -0.76 0.21 -2.11
C -0.47 0.86 -0.76
C 0.76 1.76 -0.85
C -0.31 -0.14 0.39
C -0.79 0.31 1.66
C -0.63 -0.46 2.82
N -0.45 -1.15 3.74
C 0.72 -1.13 0.21
N 1.31 -1.80 1.19
H -1.66 -0.41 -2.07
H 0.06 -0.42 -2.46
H -0.91 0.98 -2.87
H -1.33 1.47 -0.50
H 0.99 2.19 0.12
H 1.63 1.19 -1.18
H 0.59 2.57 -1.56
H -1.46 1.14 1.68
H -0.83 -1.19 0.00
H 1.01 -1.38 -0.80
H 1.78 -2.66 1.00
H 1.04 -1.62 2.15

Product (Å), at -3.0 kcal/mol:
C -0.60 0.23 -2.13
C -0.48 0.73 -0.69
C 0.71 1.67 -0.55
C -0.44 -0.44 0.31
C -0.43 0.07 1.76
C -0.77 -1.00 2.70
N -1.07 -1.85 3.42
C 0.72 -1.36 0.04
N 1.76 -1.35 0.78
H -1.43 -0.48 -2.24
H 0.31 -0.26 -2.45
H -0.79 1.06 -2.80
H -1.39 1.29 -0.46
H 0.78 2.11 0.44
H 1.64 1.15 -0.75
H 0.62 2.49 -1.27
H -1.15 0.87 1.87
H -1.35 -1.02 0.16
H 0.62 -2.01 -0.82
H 2.44 -2.02 0.45
H 0.56 0.45 2.02

Bond lengths, start to saddle to product (Å; atoms in order): C8–H18 1.09, 1.56, 2.10; N9–H21 1.01, 1.01, 2.49; C4–H18 2.13, 1.23, 1.09; C5–H21 2.99, 2.70, 1.09


C/C(Cl)=N/O[C@@H](C)[C@@H](C)C=O → C/C=C(/C)O/N=C(/C)Cl.C=O (loss of formaldehyde)

Reactant (Å):
C -3.52 0.68 -1.86
C -2.57 0.03 -0.92
Cl -3.15 -1.35 -0.06
N -1.39 0.49 -0.78
O -0.63 -0.22 0.13
C 0.68 0.38 0.21
C 0.61 1.70 0.93
C 1.54 -0.65 0.93
C 1.56 -1.99 0.19
C 2.95 -0.14 1.00
O 3.58 0.01 2.03
H -3.04 1.53 -2.34
H -3.85 -0.03 -2.61
H -4.40 1.02 -1.31
H 1.04 0.52 -0.82
H 1.60 2.17 0.97
H -0.07 2.38 0.42
H 0.26 1.56 1.95
H 1.17 -0.78 1.94
H 1.99 -1.88 -0.81
H 0.55 -2.38 0.09
H 2.17 -2.72 0.73
H 3.43 0.08 0.02

Transition state (Å), 68.5 kcal/mol above it:
C -2.59 0.85 -2.80
C -1.91 0.06 -1.74
Cl -2.11 -1.65 -1.81
N -1.21 0.66 -0.86
O -0.65 -0.24 0.06
C 0.33 0.31 0.80
C 0.38 1.74 1.15
C 1.16 -0.64 1.51
C 0.81 -2.11 1.44
C 2.32 -0.15 0.47
O 3.20 0.65 0.91
H -2.41 1.91 -2.64
H -2.21 0.56 -3.78
H -3.66 0.65 -2.78
H 1.58 0.35 -0.36
H 1.45 1.99 1.27
H -0.09 2.37 0.40
H -0.10 1.89 2.11
H 1.47 -0.29 2.49
H 0.59 -2.42 0.42
H -0.05 -2.35 2.06
H 1.66 -2.69 1.80
H 2.55 -1.06 -0.11

Product (Å), at +25.3 kcal/mol:
C -2.09 1.26 -2.75
C -1.75 0.29 -1.68
Cl -2.33 -1.32 -1.88
N -1.04 0.66 -0.68
O -0.81 -0.36 0.22
C 0.04 0.05 1.25
C 0.09 1.50 1.57
C 0.71 -0.91 1.89
C 0.67 -2.37 1.55
C 2.47 0.08 -0.63
O 2.81 1.24 -0.59
H -1.67 2.23 -2.50
H -1.68 0.92 -3.70
H -3.17 1.34 -2.86
H 1.56 -0.24 -1.17
H 0.66 1.64 2.49
H 0.58 2.06 0.78
H -0.91 1.91 1.71
H 1.32 -0.60 2.73
H 0.06 -2.55 0.67
H 0.26 -2.95 2.38
H 1.67 -2.75 1.36
H 3.05 -0.71 -0.14

Changing bonds at start, saddle and product (Å; atoms numbered as listed): C6–H15 1.09, 1.71, 2.87; C8–C10 1.51, 1.63, 3.23; C10–H15 2.72, 1.22, 1.10


CC[C@@H]1C[C@]1(C)CC#CCF → CC/C(C)=C(/C)CC#CCF

Reactant (Å):
C 3.05 1.16 -0.31
C 1.77 0.34 -0.18
C 0.57 1.21 0.08
C 0.25 1.65 1.49
C -0.68 0.72 0.76
C -1.99 1.28 0.27
C -0.75 -0.71 1.24
C -1.04 -1.65 0.15
C -1.28 -2.40 -0.76
C -1.56 -3.31 -1.87
F -1.93 -4.56 -1.40
H 3.23 1.73 0.60
H 3.91 0.53 -0.50
H 2.97 1.88 -1.13
H 1.61 -0.24 -1.10
H 1.89 -0.39 0.62
H 0.40 1.96 -0.68
H 0.86 1.23 2.28
H -0.08 2.67 1.66
H -2.37 0.70 -0.58
H -1.88 2.32 -0.05
H -2.74 1.25 1.06
H -1.54 -0.80 1.99
H 0.18 -1.01 1.72
H -2.38 -2.93 -2.47
H -0.68 -3.44 -2.50

Transition state (Å), 71.7 kcal/mol above it:
C 2.87 1.32 0.00
C 1.78 0.39 0.53
C 0.44 1.07 0.77
C 0.48 2.41 1.41
C -0.73 0.26 0.78
C -2.06 0.90 1.00
C -0.67 -1.25 0.76
C -0.97 -1.87 -0.53
C -1.19 -2.43 -1.57
C -1.45 -3.16 -2.81
F -1.76 -4.48 -2.55
H 3.17 2.06 0.74
H 3.76 0.74 -0.26
H 2.55 1.84 -0.90
H 1.64 -0.42 -0.19
H 2.11 -0.06 1.47
H 0.19 1.81 -0.09
H -0.44 2.86 1.74
H 1.26 3.09 1.10
H -2.86 0.29 0.58
H -2.10 1.89 0.55
H -2.27 1.03 2.07
H -1.40 -1.63 1.48
H 0.30 -1.60 1.10
H -2.29 -2.73 -3.35
H -0.57 -3.15 -3.46

Product (Å), at -5.4 kcal/mol:
C 2.50 0.77 -0.45
C 1.88 0.27 0.85
C 0.50 0.84 1.07
C 0.48 2.33 1.28
C -0.62 0.11 1.04
C -2.01 0.68 1.15
C -0.63 -1.40 0.85
C -0.89 -1.76 -0.54
C -1.11 -2.04 -1.70
C -1.38 -2.36 -3.09
F -1.94 -3.63 -3.21
H 2.59 1.86 -0.46
H 3.50 0.36 -0.59
H 1.88 0.48 -1.30
H 1.87 -0.82 0.84
H 2.52 0.57 1.69
H 0.42 2.87 0.33
H -0.35 2.66 1.90
H 1.40 2.66 1.77
H -2.63 0.28 0.35
H -2.03 1.76 1.07
H -2.48 0.39 2.09
H -1.42 -1.83 1.47
H 0.30 -1.86 1.18
H -2.08 -1.65 -3.53
H -0.46 -2.35 -3.67

Bond lengths, start to saddle to product (Å; atoms in order): C3–H17 1.08, 1.16, 2.16; C4–C5 1.50, 2.55, 2.50; C4–H17 2.20, 1.64, 1.09